Computed activation energies (gas phase, electronic energies; relative to separate molecules; closed-shell steps only)

reaction, barrier (kcal/mol)
CC/C(C)=C\CO>>C=C/C(C)=C/C.O  66 ± 1
CC/C(C)=C\CO>>C.C=C(C)/C=C\O  82 ± 2
CCOC1(C)CC1(Br)Br>>C=C(Br)C(C)(Br)OCC  36 ± 1
CCOC1(C)CC1(Br)Br>>Br.CCOC1(C)C=C1Br  72 ± 2
CCOC1(C)CC1(Br)Br>>CCCC(Br)(Br)C(C)=O  73 ± 2
CCOC1(C)CC1(Br)Br>>CCO[C@@]1(Br)C[C@]1(C)Br  90 ± 1
[O-]/C=C1/NC=C=[N+]1[SiH2]S>>O=CC1=NC[C]N1[SiH2]S  47 ± 1
[O-]/C=C1/NC=C=[N+]1[SiH2]S>>O=CC1N=C[C]N1[SiH2]S  52 ± 1
[O-]/C=C1/NC=C=[N+]1[SiH2]S>>N=Cc1occ[n+]1[SiH2][S-]  101 ± 2
C=CN1OC1O.S=C1C2C(=S)N12>>O[C@@H]1/N=C/CSC2=NC(=S)[C@@H]2O1  6 ± 1
C=CN1OC1O.S=C1C2C(=S)N12>>O[C@@H]1ON1[C@H]1CC(=S)[C@@H]2C(=S)N21  26 ± 1
COC(=N)CC(=O)Cl>>COC(=N)C=C=O.Cl  47 ± 1
COC(=N)CC(=O)Cl>>CNC(=O)CC(=O)Cl  57 ± 1
COC(=N)CC(=O)Cl>>C=C(O)Cl.COC#N  57 ± 1
COC(=N)CC(=O)Cl>>COC1=NC(O)(Cl)C1  73 ± 1
COC(=N)CC(=O)Cl>>COC(=N)/C=C(\O)Cl  74 ± 1
COC(=N)CC(=O)Cl>>C=O.N[C]CC(=O)Cl  93 ± 1
COC(=N)CC(=O)Cl>>CC(=O)Cl.COC#N  103 ± 1
OC/C=C1/CN1.OC1=CNC1Br>>O=C1[C@H](Br)N[C@@H]1[C@]1(CCO)CN1  18 ± 1
OC/C=C1/CN1.OC1=CNC1Br>>OC[C@@H](C1=NC1)[C@@H]1N[C@@H](Br)[C@H]1O  30 ± 1
OC/C=C1/CN1.OC1=CNC1Br>>OC[C@@H]([C@H]1CN1)[C@H]1NC(Br)=C1O  37 ± 1
OC/C=C1/CN1.OC1=CNC1Br>>OC/C=C1/CN1.O[C@@H]1C=N[C@H]1Br  38 ± 1